Computed reactions, easiest found (gas phase, electronic energies; products apart; closed-shell steps only; machine-learned potential)

**CC(=O)Oc1ccc(C)[nH]1**
- CC(=O)OC1=NC(C)C=C1: barrier 48.0 ± 0.7 kcal/mol, ΔE = 9.9 ± 0.7 kcal/mol  ([1,5] hydrogen shift)
- CC(=O)[OH+][c-]1ccc(C)n1: barrier 78.1 ± 0.7 kcal/mol, ΔE = 66.3 ± 0.7 kcal/mol  ([1,3] hydrogen shift)
- C=C1C=CC(OC(C)=O)N1: barrier 90.3 ± 0.7 kcal/mol, ΔE = 12.5 ± 0.7 kcal/mol  ([1,5] hydrogen shift)

**FCc1ccc(-c2ccc(F)cc2)[nH]1**
- FCC1C=CC(c2ccc(F)cc2)=N1: barrier 49.7 ± 1.0 kcal/mol, ΔE = 13.0 ± 1.0 kcal/mol  ([1,5] hydrogen shift)

**CS(=O)(=O)c1ccc(C(=O)O)[nH]1**
- C=S(=O)(O)c1ccc(C(=O)O)[nH]1: barrier 64.2 ± 0.8 kcal/mol, ΔE = 48.0 ± 0.8 kcal/mol  ([1,3] hydrogen shift)
- CS(=O)(=O)c1ccc[nH]1.O=C=O: barrier 70.1 ± 0.9 kcal/mol, ΔE = -1.3 ± 0.8 kcal/mol  (loss of carbon dioxide)

**CC(=O)Nc1ccc(B(O)O)[nH]1**
- CC(=O)NC1C=CC(B(O)O)=N1: barrier 58.2 ± 0.8 kcal/mol, ΔE = 22.1 ± 0.8 kcal/mol  ([1,5] hydrogen shift)
- C[C@@]1(O)N[C@@]12C=CC(B(O)O)=N2: barrier 67.0 ± 0.8 kcal/mol, ΔE = 49.8 ± 0.8 kcal/mol
- CC(=O)[NH2+]C1=NC(=[B-](O)O)C=C1: barrier 73.2 ± 0.8 kcal/mol, ΔE = 51.0 ± 0.8 kcal/mol  ([1,3] hydrogen shift)
- CC(=O)/N=C1\C=CC(=[B-](O)O)[NH2+]1: barrier 75.9 ± 0.8 kcal/mol, ΔE = 45.6 ± 0.8 kcal/mol  ([1,3] hydrogen shift)
- CC([O-])/N=C1\C=CC(B(O)O)=[NH+]1: barrier 78.9 ± 0.9 kcal/mol, ΔE = 77.5 ± 2.2 kcal/mol  ([1,2] hydrogen shift)
- C=C=O.Nc1ccc(B(O)O)[nH]1: barrier 82.3 ± 0.8 kcal/mol, ΔE = 41.9 ± 0.8 kcal/mol  (loss of ketene)
- C.O=C=Nc1ccc(B(O)O)[nH]1: barrier 86.2 ± 0.8 kcal/mol, ΔE = 17.1 ± 0.8 kcal/mol  (loss of methane)

**CS(=O)(=O)c1ccc(C=O)[nH]1**
- C=S(=O)(O)c1ccc(C=O)[nH]1: barrier 64.5 ± 0.8 kcal/mol, ΔE = 47.6 ± 0.8 kcal/mol  ([1,3] hydrogen shift)

**CSc1ccc(OC(C)=O)[nH]1**
- CSC1C=CC(OC(C)=O)=N1: barrier 49.8 ± 0.8 kcal/mol, ΔE = 10.9 ± 0.8 kcal/mol  ([1,5] hydrogen shift)
- C=C=O.CSC1=CCC(=O)N1: barrier 58.2 ± 0.8 kcal/mol, ΔE = 26.1 ± 0.8 kcal/mol  (loss of ketene)
- CC(=O)O[C@@H]1C=C[C@@]2(CS2)N1: barrier 76.6 ± 0.8 kcal/mol, ΔE = 12.0 ± 0.8 kcal/mol